Computed reactions, easiest found (gas phase, no zero-point energy; relative to separate molecules; products apart, ions in contact; closed-shell steps only)

**N=C=CC1CO1.Nc1n[nH]cc1O**
- N#C[C@@H]([C@@H]1CO1)[C@@]1(O)CNN=C1N: barrier 19.7 ± 0.9 kcal/mol; energy change -29.8 ± 0.9 kcal/mol  (addition)


**CS(=O)(=O)C(C#N)Cc1cccs1**
- C=S(=O)(O)C(C#N)Cc1cccs1: barrier 65.3 ± 0.9 kcal/mol; energy change 47.4 ± 0.9 kcal/mol  ([1,3] hydrogen shift)
- C=C(C#N)S(C)(=O)=O.c1ccsc1: barrier 72.5 ± 2.2 kcal/mol; energy change 27.6 ± 0.9 kcal/mol
- C=C1SC=CC1OS(C)(=O)=CC#N: barrier 77.3 ± 0.9 kcal/mol; energy change 66.3 ± 0.9 kcal/mol  ([3,3] sigmatropic shift)
- CS(=O)(=O)[C@@]1(C#N)C[C@@]12C=CCS2: barrier 79.5 ± 0.9 kcal/mol; energy change 27.4 ± 0.9 kcal/mol
- C=S1(=O)OC2C=CSC2CC1C#N: barrier 88.1 ± 1.0 kcal/mol; energy change 62.1 ± 0.9 kcal/mol
- C.N#CC(Cc1cccs1)=S(=O)=O: barrier 91.4 ± 2.2 kcal/mol; energy change 39.9 ± 0.9 kcal/mol  (loss of methane)


**C=CC=C.O=[N+]([O-])OCC1CO1**
- C=C[C@@H]1CON(OC[C@H]2CO2)O1: barrier 29.0 ± 0.8 kcal/mol; energy change -6.5 ± 0.9 kcal/mol  ([3+2] cycloaddition)


**C#[N+][O-].CO[N+](=O)[O-]**
- COC=[N+]=O.O=N[O-]: barrier 31.5 ± 0.6 kcal/mol; energy change -4.1 ± 2.1 kcal/mol  (substitution at oxygen)
- CON([O-])OC=[N+]=O: barrier 36.2 ± 2.1 kcal/mol; energy change 29.9 ± 2.1 kcal/mol  (addition)
- CO.O=[N+]([O-])C#[N+][O-]: barrier 45.6 ± 0.6 kcal/mol; energy change 1.1 ± 0.6 kcal/mol


**C=NOCO.CC#CNNC**
- C=NOCO/C(=C/C)NNC: barrier 32.3 ± 0.8 kcal/mol; energy change -31.0 ± 0.8 kcal/mol  (addition)


**N#CCC(C#N)CCO**
- N#CCC1CCOC1=N: barrier 63.6 ± 0.6 kcal/mol; energy change -7.0 ± 0.6 kcal/mol
- C=C=N.N#C/C=C/CO: barrier 71.3 ± 0.7 kcal/mol; energy change 48.8 ± 0.6 kcal/mol
- N#CCC(=C=N)CCO: barrier 75.0 ± 0.6 kcal/mol; energy change 26.6 ± 0.6 kcal/mol
- N#CCC1[C]NOCC1: barrier 84.2 ± 0.6 kcal/mol; energy change 68.4 ± 0.6 kcal/mol
- N#CC(C=C=N)CCO: barrier 95.8 ± 0.6 kcal/mol; energy change 26.4 ± 0.6 kcal/mol
- N#C[C@@H]1CC(=N)[C@@H](O)C1: barrier 98.8 ± 0.7 kcal/mol; energy change -1.9 ± 0.6 kcal/mol
- C=O.CC(C#N)CC#N: barrier 100.3 ± 0.6 kcal/mol; energy change 19.1 ± 0.6 kcal/mol  (loss of formaldehyde)


**CC(=O)CCO[N+](=O)[O-]**
- CC(=O)CC=O.O=NO: barrier 45.2 ± 0.7 kcal/mol; energy change -16.8 ± 0.6 kcal/mol
- C=CC(C)=O.O=[N+]([O-])O: barrier 45.8 ± 0.6 kcal/mol; energy change 16.2 ± 0.6 kcal/mol


**CCC1=C(C)C=C(C)C1**
- CCC1C=C(C)C=C1C: barrier 33.6 ± 0.4 kcal/mol; energy change 1.4 ± 0.4 kcal/mol  ([1,5] hydrogen shift)
- C=C1C=C(C)C(CC)C1: barrier 76.7 ± 0.4 kcal/mol; energy change 2.3 ± 0.4 kcal/mol  ([1,5] hydrogen shift)


**CSN(C)S.FC1=C(F)S1**
- CN(S)[S+](C)/C(F)=C(/F)[S-]: barrier 3.4 ± 0.8 kcal/mol; energy change -49.3 ± 0.7 kcal/mol


**CO[N+](=O)[O-].S**
- CO.O=[N+]([O-])S: barrier 40.2 ± 0.6 kcal/mol; energy change -10.2 ± 0.4 kcal/mol
- CO[N+]([O-])(O)S: barrier 47.5 ± 0.5 kcal/mol; energy change 25.3 ± 0.4 kcal/mol  (addition)
- CON=O.O=[SH2]: barrier 64.6 ± 0.4 kcal/mol; energy change 8.1 ± 0.4 kcal/mol  (substitution at oxygen)


**CCC1SCSC(C)=C1N**
- C=S.CC/C=C(\N)C(C)=S: barrier 34.7 ± 0.8 kcal/mol; energy change 34.5 ± 0.8 kcal/mol  (retro-[4+2] cycloaddition)
- C=S.CC/C=C(/N)C(C)=S: barrier 40.4 ± 0.7 kcal/mol; energy change 40.8 ± 0.8 kcal/mol  (retro-[4+2] cycloaddition)
- CC[C@@H]1SCS[C@@H](C)C1=N: barrier 64.2 ± 0.7 kcal/mol; energy change -2.5 ± 0.7 kcal/mol  ([1,3] hydrogen shift)
- CC[C@@H]1SCS[C@H](C)C1=N: barrier 87.7 ± 0.8 kcal/mol; energy change -2.6 ± 0.7 kcal/mol  ([1,3] hydrogen shift)


**CCOS(=O)(=O)[O-]**
- C=C.O=S(=O)([O-])O: barrier 46.9 ± 0.5 kcal/mol; energy change 13.1 ± 0.5 kcal/mol  (loss of ethylene)
- CC=O.O=S([O-])O: barrier 78.0 ± 0.7 kcal/mol; energy change 17.0 ± 0.5 kcal/mol  (loss of acetaldehyde)
- CC=O.O=[SH](=O)[O-]: barrier 81.7 ± 0.5 kcal/mol; energy change 13.0 ± 0.5 kcal/mol  (loss of acetaldehyde)
- O=S1([O-])(O)CCO1: barrier 84.9 ± 0.5 kcal/mol; energy change 58.4 ± 0.5 kcal/mol
- C=COS(=O)(=O)[O-].[H][H]: barrier 101.7 ± 2.1 kcal/mol; energy change 33.1 ± 0.5 kcal/mol  (loss of hydrogen)